Loss of methanol, calculated (electronic energies, gas phase; products apart; closed-shell steps only; from a machine-learned potential)

barrier, reaction energy in kJ/mol
- CO[C@H]1C[C@H](C)CN1 → CC1C=CNC1.CO: 241 ± 2, 80 ± 2
- COP(C)(=O)OCCl → C=[P+]([O-])OCCl.CO: 331 ± 2, 308 ± 2
- C=NCNCCO → C=NCN=C.CO: 461 ± 2, 107 ± 2
- CC(C)(C)C(O)([SiH3])CO → CC(C)(C)C(=O)[SiH3].CO: 325 ± 9, 58 ± 3
- COC1(Cl)BN1 → CO.ClC1=NB1: 237 ± 2, 80 ± 2
- COC1CN(N)CO1 → CO.NN1C=COC1: 312 ± 2, 109 ± 2
- CON(C=C(C)C)CO → C=C(C)/C=N/CO.CO: 172 ± 9, -78 ± 3
- C#CNC(C)(C)OC → C#CN=C(C)C.CO: 212 ± 2, 50 ± 2
- CON(C)C(=O)CBr → C=NC(=O)CBr.CO: 284 ± 3, -39 ± 2
- COP(=O)(CCl)OC → CO.CO/[P+]([O-])=C\Cl: 310 ± 2, 307 ± 2
- CC=C=C(N)C(C)OC → CC#C/C(N)=C/C.CO: 312 ± 3, 54 ± 3
- CC(=O)C(C)=C=C(O)CO → CC(=O)C(C)=C=C=O.CO: 442 ± 2, 86 ± 2